Loss of ammonia, calculated barrier and reaction energy (gas phase, electronic energies; products apart; closed-shell steps only; ±3 kJ/mol)

barrier, reaction energy in kJ/mol
CO[C@@H](CCP)[C@H](N)O | COC(C=O)CCP.N | 195 | 60
CC/C(N)=C(\C)C(N)N | CC/C(N)=C(\C)C=N.N | 255 | 18
C[C@@H]1OC[Si@H](N(C)N)O[C@@H]1C | C=N[Si@H]1CO[C@@H](C)[C@@H](C)O1.N | 310 | -22
CCNC(N)(F)CC | C/C=C(\F)NCC.N | 344 | 99
CC(N)CC(=S)Cl | C=CCC(=S)Cl.N | 315 | 75
CC[SiH](N)OC | CC[SiH]1CO1.N | 303 | 245
C/C(NN)=C1\N=CNN1 | CC(=N)c1nc[nH]n1.N | 96 | -205
CCC(N)(O)Cl | CCC(=O)Cl.N | 159 | 19
CNC(=C=S)C(N)(O)CO | CNC(=C=S)C(=O)CO.N | 174 | 20
CC1=C[C@@](C)(N)C[C@@H]1S | C=C1C=C(C)CC1S.N | 323 | 55
C=C(N)CC(C)(N)CC | C=C(N)/C=C(/C)CC.N | 293 | 70
N[C@@H]1C[C@]2(SCCl)CN(N1)S2 | ClCSC12C=CNN(C1)S2.N | 286 | 72